Computed reactant, transition state and product (gas phase, no zero-point energy; machine-learned potential, ±0.6 kcal/mol)

BSC(Cl)(Br)/C(N)=C\C → C/C=C(N)\C(Br)=[S+]\[BH2-]Cl ([1,3] shift of a group)

Start (Å)
B -1.14 -2.17 2.02
S -0.49 -1.61 0.49
C 0.44 -0.08 0.89
Cl -0.55 1.09 1.79
Br 1.93 -0.60 2.06
C 0.94 0.55 -0.41
N 2.25 1.04 -0.39
C 0.12 0.77 -1.46
C -1.36 0.60 -1.57
H -1.77 -3.17 1.95
H -0.95 -1.58 3.03
H 2.52 1.42 -1.28
H 2.94 0.38 -0.05
H 0.61 1.20 -2.33
H -1.62 -0.29 -2.14
H -1.78 1.46 -2.09
H -1.85 0.53 -0.60

Saddle point (Å), 17.6 kcal/mol above the start
B -1.23 -1.46 2.10
S -0.32 -1.86 0.43
C 0.65 -0.45 0.70
Cl -0.83 0.53 1.96
Br 2.08 -0.67 1.98
C 0.98 0.46 -0.41
N 2.15 1.22 -0.28
C 0.15 0.65 -1.46
C -1.28 0.27 -1.66
H -2.40 -1.62 2.02
H -0.64 -1.81 3.07
H 2.34 1.79 -1.09
H 2.97 0.71 0.01
H 0.57 1.27 -2.25
H -1.37 -0.65 -2.23
H -1.78 1.06 -2.23
H -1.80 0.12 -0.72

Product (Å), -8.6 kcal/mol from the start
B -1.36 -1.50 2.52
S -0.78 -1.17 0.64
C 0.54 -0.20 0.61
Cl -1.97 0.11 3.18
Br 1.43 0.30 2.18
C 1.11 0.29 -0.64
N 2.50 0.44 -0.65
C 0.34 0.69 -1.68
C -1.14 0.83 -1.79
H -2.24 -2.28 2.31
H -0.39 -1.92 3.07
H 2.87 0.65 -1.57
H 3.01 -0.32 -0.22
H 0.90 1.03 -2.55
H -1.58 -0.04 -2.28
H -1.38 1.70 -2.39
H -1.62 0.93 -0.82

Bond lengths, start to saddle to product (Å; atoms in order): C3–Cl4 1.78, 2.18, 3.60; B1–Cl4 3.32, 2.03, 1.84